Lowest calculated barriers found (gas phase, no zero-point energy; machine-learned potential)

From CN1CC12OSC[SiH2]2
→ C=C1OSC[SiH2]N1C: barrier 2.16 ± 0.09 eV, energy change -1.51 ± 0.02 eV
→ CNCC1=[SiH]CSO1: barrier 2.18 ± 0.02 eV, energy change 0.58 ± 0.02 eV
→ C=NC1(C)OSC[SiH2]1: barrier 2.61 ± 0.02 eV, energy change -0.81 ± 0.02 eV
→ CN1CC1(O)[SiH2]C=S: barrier 2.86 ± 0.03 eV, energy change 0.09 ± 0.02 eV